Isomers by computed energy, kJ/mol (electronic energies, gas phase; best shapes found; ±2 kJ/mol)

| isomer | energy |
|---|---|
| CS(=O)CC(O)O | 0 |
| [CH2-][S+](O)CC(O)O | 120 |
| C[S+](O)[CH-]C(O)O | 128 |